Lowest calculated barriers found (gas phase, no zero-point energy; relative to separate molecules; products apart, ions in contact; machine-learned potential)

Reactions of CC[SiH](C)S.O=CC(O)=C=S

| product | barrier (kJ/mol) | reaction energy (kJ/mol) |
|---|---|---|
| CC[Si](C)=S.O=C/C(O)=C\S | 34 ± 3 | -54 ± 3 |
| CC[Si](C)(S)S/C=C(\O)C=O | 52 ± 3 | -236 ± 3 |
| CC[SiH](C)[S-].O=CC(=[OH+])C=S | 138 ± 9 | 86 ± 9 |